Lowest calculated barriers found (gas phase, no zero-point energy; relative to separate molecules; from a machine-learned potential, ±0.9 kcal/mol)

Reactions of B.COc1ccc(CCCl)cc1

| product | barrier (kcal/mol) | reaction energy (kcal/mol) |
|---|---|---|
| B[C@]1(CCCl)C=C[C@@H](OC)C=C1 | 33 | +6 |
| C[O+]1[BH2-][C@]12C=C[C@H](CCCl)C=C2 | 43 | +2 |